Addition, calculated barrier and reaction energy (gas phase, electronic energies; relative to separate molecules; closed-shell steps only; machine-learned potential)

barrier, reaction energy in kJ/mol
- BC.OB(O)c1ccco1 → CB[C@H]1C=CO[C@@H]1B(O)O: 68 ± 3, -38 ± 3
- C=CC(=C)C.Oc1ccco1 → CC(C)=CCC1C=CC(=O)O1: 85 ± 2, -161 ± 2
- BO.O=Cc1ccncc1 → OBO/C=C1/C=CN=CC1: 91 ± 3, -113 ± 3
- O=CCF.O=[O+][O-] → O=CC(F)OOO: 111 ± 9, -201 ± 2
- Br.OCc1ccco1 → OCC1(Br)CC=CO1: 117 ± 2, -29 ± 2
- C=C(Cl)C(O)Br.O=C1C2=C1C2 → C=C(Cl)[C@H](Br)O[C@@]12CC1=C2O: 129 ± 3, -62 ± 3
- C=P.CS(=O)c1ccco1 → C=PC1(S(C)=O)CC=CO1: 133 ± 3, -55 ± 3
- Cl.[SiH3]c1ccco1 → [SiH3][C@H]1OC=C[C@@H]1Cl: 140 ± 2, 19 ± 2
- C#CC(=C)Br.NCC1=CC1 → C#CC(C)(Br)C1(CN)C=C1: 144 ± 3, -107 ± 3
- NC1C=CON1.O/C=N/CO → N[C@H]1C[C@H]([C@@H](O)/N=C/O)ON1: 150 ± 3, -123 ± 3
- COC=O.c1c[nH]cn1 → CO[C@H](O)[C@@H]1C=NC=N1: 173 ± 3, 64 ± 3
- C=C/C=C/OC.O=CCC(=O)O → C=CC(COC)OC(=O)CC=O: 180 ± 2, -27 ± 2
- C=CC=C.CC(=O)Cc1ccco1 → C=CCCOC(=C)Cc1ccco1: 185 ± 2, -3 ± 2
- C#Cc1ccco1.CO → C=C(OC)c1ccco1: 195 ± 2, -151 ± 2
- Nc1ccc(-c2ccco2)cc1.[SiH4] → NC1=CC([SiH3])C(c2ccco2)=CC1: 201 ± 4, 12 ± 4
- CBC.ClCc1ccco1 → CBC[C@H]1C=C[C@H](CCl)O1: 211 ± 3, -17 ± 3
- F.O=C(O)c1ccco1 → O=C(O)C1=CCC(F)O1: 213 ± 3, -1 ± 3
- C=O.c1ccncc1 → O=CC1C=CCC=N1: 216 ± 3, 13 ± 2
- C#CC=O.O=P(O)(O)O → O=C=C=CP(O)(O)(O)O: 217 ± 3, 83 ± 3
- FCc1ccco1.c1cc[nH]c1 → FCC1=C[C@H]([C@H]2C=CN=C2)CO1: 224 ± 4, 45 ± 4
- CS.O=Cc1ccc(Cl)cc1 → CSC1CC(Cl)=CC=C1C=O: 246 ± 3, 28 ± 3
- C#N.O=C[SiH3] → C=NOC=[SiH2]: 268 ± 2, 197 ± 2
- O=Cc1ccco1.[SiH4] → [SiH3]O/C=C1/CC=CO1: 272 ± 3, -95 ± 2
- C#N.O=CC(F)(F)F → C=NC(=O)C(F)(F)F: 277 ± 2, -48 ± 2
- CP(C)C=O.c1ccoc1 → CP(C)[C@H](O)[C@H]1C=C=CO1: 354 ± 3, 226 ± 3